[1,5] hydrogen shift, calculated (electronic energies, gas phase; closed-shell steps only; machine-learned potential)

(reaction energy, barrier; eV)
- CC1=C(Br)C(N)CC=N1 → CC1=NC=C[C@H](N)[C@H]1Br: -0.03 ± 0.03, 1.93 ± 0.03
- CC(C)=C(C#CCl)C1(C)CC1 → C=C(C)C(=C=CCl)C1(C)CC1: -0.22 ± 0.03, 2.04 ± 0.03
- C#CCC/C(=N/O)C(=C)C → C#CCCC(N=O)=C(C)C: 0.39 ± 0.03, 1.48 ± 0.03
- N#CC/C(=N/O)c1ccccc1 → N#CC/C(N=O)=C1\C=CC=CC1: 1.72 ± 0.09, 2.09 ± 0.04
- Cc1ccc(/C(CF)=N\O)cc1 → CC1=CC/C(=C(/CF)N=O)C=C1: 1.75 ± 0.09, 2.07 ± 0.04
- CN(C)/C(CN)=N\O → CN(C)/C(C[NH3+])=N\[O-]: 2.28 ± 0.02, 2.85 ± 0.03
- N=C=C=CO → NC#CC=O: -0.24 ± 0.02, 1.78 ± 0.02
- O=C(C#CO)C(F)Cl → O=C=C=C(O)C(F)Cl: -0.79 ± 0.02, 1.58 ± 0.03
- OC1=C(O)N=CC1 → OC1=CCN=C1O: -0.49 ± 0.02, 1.15 ± 0.02
- C=C=NC(=O)Br → C#C/N=C(\O)Br: 0.84 ± 0.02, 1.84 ± 0.02